Lowest calculated barriers found (gas phase, electronic energies; reactants and products apart; closed-shell steps only)

reaction, reaction energy, barrier (kcal/mol)
CC(=O)N1ON=C1O.NN1OOOC(=O)O1 >> C=C(OC1(O)OOON(N)O1)N1ON=C1O  17 ± 1  39 ± 1
N#COC(=N)Cl.NP1CC1CF >> N#CO[C@@]1(Cl)NP(N)C[C@@H]1CF  -55 ± 1  50 ± 1
C=NC1=C(F)C1.CC(Br)SC=S >> C[C@@H](Br)S[C@@H]1CN=C2C[C@]2(F)S1  -43 ± 1  15 ± 1
C=NC1=C(F)C1.CC(Br)SC=S >> C[C@@H](Br)S[C@@H]1CN=C2C[C@@]2(F)S1  -43 ± 1  21 ± 1
C[Si@@H]1C(F)=C(Br)[C@H]1N >> C/[SiH]=C(F)/C(Br)=C/N  22 ± 1  30 ± 1
C[Si@@H]1C(F)=C(Br)[C@H]1N >> C/[SiH]=C(F)\C(Br)=C/N  25 ± 1  46 ± 1
C[Si@@H]1C(F)=C(Br)[C@H]1N >> C[Si-]1[C@H](F)[C@]1(Br)C=[NH2+]  24 ± 1  64 ± 1
C[Si@@H]1C(F)=C(Br)[C@H]1N >> C=[SiH]C(N)/C(Br)=C/F  35 ± 1  87 ± 1
C[Si@@H]1C(F)=C(Br)[C@H]1N >> C.NC1=C(Br)C(F)=[SiH]1  43 ± 1  103 ± 1
C=C(C)C(SS)=C(C)C >> CC(C)=C1S(=S)C1(C)C  15 ± 1  25 ± 1
C=C(C)C(SS)=C(C)C >> C=C(C)C(=S)C(=C)C.S  21 ± 1  51 ± 1
C=C(C)C(SS)=C(C)C >> C=C(C)C1S(=S)C1(C)C  10 ± 1  55 ± 2
C=C(C)C(SS)=C(C)C >> C=C(C)C(=S=S)C(C)C  3 ± 1  59 ± 2
CC1=C(N)S1.O/N=C\C1CO1 >> C/C(=C(\N)[S-])[O+]1CC1/C=N\O  3 ± 1  19 ± 1
CCCC[SiH](C)C=N >> CCCC/[Si](C)=C/N  22 ± 1  60 ± 1
CCCC[SiH](C)C=N >> CCCC[Si]1(C)CN1  0 ± 1  61 ± 1
CCCC[SiH](C)C=N >> C.CCCC[SiH]=C=N  48 ± 1  100 ± 2
CN1[C@@H](O)[C@@H]1F.NCC(=S)CO >> CN1[C@@H](F)[C@@H]1OCN.OCC=S  8 ± 1  72 ± 1